Easiest reactions found, calculated (electronic energies, gas phase; reactants and products apart; closed-shell steps only; from a machine-learned potential)

reaction, barrier, reaction energy (eV)
CC(N)(ON)C(O)=S>>CC(=N)C(O)=S.NO  2.56 ± 0.02  0.68 ± 0.02
CC(N)(ON)C(O)=S>>C[C@]1(ON)N[C@]1(O)S  2.64 ± 0.02  1.26 ± 0.02
C=C=C(N)N=N.CC1=CC(F)S1>>C=C(/C(N)=N/[NH-])[C@H]1C(C)=[S+][C@H]1F  0.51 ± 0.04  -0.46 ± 0.09
BC(CC)(CO)CCC>>[BH3-]C(C=[OH+])(CC)CCC  0.83 ± 0.03  0.47 ± 0.03
BC(CC)(CO)CCC>>CCCC(CC)[BH-]1C[OH+]1  1.57 ± 0.03  -0.25 ± 0.03
BC(CC)(CO)CCC>>B[C@H](C)C[C@@H](CC)CO  2.84 ± 0.03  0.00 ± 0.03
BC(CC)(CO)CCC>>CBCCC(CC)CO  3.06 ± 0.03  -0.59 ± 0.03
BC(CC)(CO)CCC>>BC(CC)CCC.C=O  3.87 ± 0.03  0.80 ± 0.03
O=C1[C@H]2CC[C@]1(O)C2>>O=C1CC[C@H]2C[C@@]12O  1.31 ± 0.02  -0.30 ± 0.02
O=C1[C@H]2CC[C@]1(O)C2>>CC1CCC(=O)C1=O  3.25 ± 0.01  -0.81 ± 0.01
O=C1[C@H]2CC[C@]1(O)C2>>CCC1CC(=O)C1=O  3.73 ± 0.01  -0.01 ± 0.02
C/C(=C\ON)CO>>CC1(CON)CO1  3.26 ± 0.02  0.51 ± 0.02
C/C(=C\ON)CO>>C[C@H](CO)[C@H]1NO1  3.56 ± 0.02  0.09 ± 0.02
C=COC(C)(O)C(=C)Cl>>C/C(O)=C(\Cl)CCC=O  1.24 ± 0.03  -0.84 ± 0.03
C=COC(C)(O)C(=C)Cl>>C=C(Cl)C(C)=O.CC=O  1.35 ± 0.03  -0.07 ± 0.03
C=COC(C)(O)C(=C)Cl>>C=C(Cl)C(C)=O.C=CO  1.91 ± 0.03  0.33 ± 0.03
C=COC(C)(O)C(=C)Cl>>C=C(O)C(=C)Cl.CC=O  1.94 ± 0.03  0.36 ± 0.03
C=COC(C)(O)C(=C)Cl>>C/C(O)=C(/C)Cl.C=C=O  2.09 ± 0.03  0.29 ± 0.03